Calculated reactions (gas phase, electronic energies; closed-shell steps only)

reactant: C[C:1]1=C2CC[O:2][CH:3](C1)O2
product: C[C:1]12C[CH-:3][O+]=C1CC[O:2]2
bonds: broken O2–C3; formed C1–O2
barrier: 2.19 ± 0.02 eV

reactant: C[C:1]1=C2CCO[CH:2](C1)[O:3]2
product: C[C@@:1]12C[C@H:2]1OCCC2=[O:3]
bonds: broken C2–O3; formed C1–C2
barrier: 2.39 ± 0.09 eV

reactant: CC1=C2CC[O:1][CH:2](O2)[CH2:3]1
product: Cc1c(CC[OH:1])o[cH:2][cH:3]1
bonds: broken O1–C2, C3–H4; formed O1–H4
barrier: 2.42 ± 0.02 eV

reactant: Cc1ccc(-c2cccc([O-:2])[cH:1]2)cc1
product: Cc1ccc(-c2cccc([OH:2])[c-:1]2)cc1
bonds: broken C1–H3; formed O2–H3
barrier: 2.37 ± 0.02 eV

reactant: Cc1ccc(-c2cc[cH:1]c([O-:2])c2)cc1
product: Cc1ccc(-c2cc[c-:1]c([OH:2])c2)cc1
bonds: broken C1–H3; formed O2–H3
barrier: 2.45 ± 0.02 eV

reactant: CC([C:2]#C[NH:1]C)[C:3](F)=[O:4]
product: C[C@@H]1[C:2](=C=[N:1]C)[C@:3]1(F)[OH:4]
bonds: broken N1–H5; formed C2–C3, O4–H5
barrier: 2.30 ± 0.03 eV

reactant: CC([C:2]#C[NH:1]C)[C:3](F)=[O:4]
product: C[C@@H]1[C:2](=C=[N:1]C)[C@@:3]1(F)[OH:4]
bonds: broken N1–H5; formed C2–C3, O4–H5
barrier: 2.32 ± 0.03 eV

reactant: CNC#C[CH:1](C)[C:2](=O)[F:3]
product: CNC#C[C:1](C)=[C:2]=O.[FH:3]
bonds: broken C1–H4, C2–F3; formed F3–H4
barrier: 2.60 ± 0.03 eV

reactant: CNC#[C:1][CH:2](C)C(=O)F
product: C[NH+]=C=[CH:1]/[C:2](C)=C(\[O-])F
bonds: broken C2–H3; formed C1–H3
barrier: 2.64 ± 0.03 eV

reactant: CNC#C[CH:1](C)[C:2](=O)[F:3]
product: CNC#C[C:1](C)([CH:2]=O)[F:3]
bonds: broken C1–H4, C2–F3; formed C1–F3, C2–H4
barrier: 2.88 ± 0.03 eV

reactant: CC(C)/[C:4](=[C:2](\[BH2:1])[OH:3])[F:5]
product: CC(C)[C:4]([BH2:1])=[C:2]=[O:3].[FH:5]
bonds: broken B1–C2, O3–H6, C4–F5; formed B1–C4, F5–H6
barrier: 2.63 ± 0.02 eV

reactant: B/[C:1](O)=[C:2](/F)[CH:3](C)[CH3:4]
product: B[C@@:1]1(O)[C@:2](F)([CH3:4])[C@H:3]1C
bonds: broken C3–C4; formed C1–C3, C2–C4
barrier: 3.18 ± 0.02 eV